Isomers, calculated energies in eV (gas phase, no zero-point energy; best shapes found; machine-learned potential)

C=C(C)C(=N)C(F)=S  0.00
C=C(C)C1=C(F)SN1  0.96 ± 0.02
C[C-]1CC2(F)[S+]3NC132  2.18 ± 0.02

---

C#CCCC(=O)OC(=O)CS  0.00
C=C1CC1C(=O)OC(=O)CS  0.23 ± 0.03
C#CCCC(=O)OC1(O)CS1  0.58 ± 0.03
O=C1CC=C=CC(O)(CS)O1  0.66 ± 0.03
O=C(CS)OC1(O)C=C=CC1  1.94 ± 0.03

---

CC(=S)/C(O)=C(\O)C=N  0.00
CC(=S)C(=O)/C(O)=C\N  0.13 ± 0.03
CC([S-])C(=O)C(=O)C=[NH2+]  1.48 ± 0.09

---

CC(=O)CC(=O)OC(=O)CC#N  0.00
C/C(O)=C\C(=O)OC(=O)CC#N  0.19 ± 0.04
CC(=O)CC(=O)O/C(O)=C\C#N  0.42 ± 0.04

---

C=C1SCCC1(C)NC  0.00
C=C1S[C@@H](C)[C@]1(C)NC  0.55 ± 0.03
CN[C@@]1(C)C(=S)C[C@@H]1C  0.73 ± 0.03
C=CC(C)(NC)C(=C)S  0.93 ± 0.03
C=C(S)[C@@]1(C)[C@H](C)N1C  1.21 ± 0.03

---

CC(=N)N1[C@@H](C)BN[C@@H]1Br  0.00
C=C(N)N1[C@@H](C)BN[C@@H]1Br  0.39 ± 0.03
C=CBNC(Br)/N=C(\C)N  0.48 ± 0.03
C=CBNC(Br)NC(C)=N  0.55 ± 0.03
CC(=N)N1C(Br)=[NH+][BH2-]C1C  1.24 ± 0.03